Computed reactions, easiest found (gas phase, electronic energies; products apart; closed-shell steps only)

reaction, barrier, reaction energy (kcal/mol)
C=C(CNO)C(C)(C)C(C)=S -> C=C1C[NH+](O)C(C)([S-])C1(C)C | 9.2 ± 0.8 | -3.3 ± 0.8
C=C(CNO)C(C)(C)C(C)=S -> C=C(/C=N/O)C(C)(C)C(C)S | 33.9 ± 0.8 | -12.3 ± 0.8
C=C(CNO)C(C)(C)C(C)=S -> C=C(C=N)C(C)(C)C(C)=S.O | 59.2 ± 0.8 | -29.9 ± 0.8
C=C(CNO)C(C)(C)C(C)=S -> C=C1SCC(CNO)C1(C)C | 65.3 ± 0.8 | -18.3 ± 0.8
C=C(CNO)C(C)(C)C(C)=S -> C=C=CNO.CC(C)=C(C)S | 65.7 ± 0.8 | +37.1 ± 0.8
C=C(CNO)C(C)(C)C(C)=S -> CC(=S)C(C)(C)C1CNOC1 | 74.4 ± 0.8 | -6.7 ± 0.8
C/C(Cl)=C1/CCSC1 -> C=C(CC=S)C(C)Cl | 70.0 ± 2.1 | +19.0 ± 0.6
CCC1=CN=CC(C)N1 -> CCC1=NC(C)CN=C1 | 46.2 ± 0.7 | -1.6 ± 0.6
CCC1=CN=CC(C)N1 -> CCC1C=NC=C(C)N1 | 51.2 ± 0.6 | -0.2 ± 0.6
CCC1=CN=CC(C)N1 -> C/C=C1\C=NCC(C)N1 | 68.0 ± 0.6 | +1.3 ± 0.6
CCC1=CN=CC(C)N1 -> CC[C@@H]1C=N[C@H]2[C@@H](C)N12 | 68.0 ± 0.6 | +16.5 ± 0.6
CCC1=CN=CC(C)N1 -> CC1CN=CC2(CC2)N1 | 70.8 ± 0.6 | +12.8 ± 0.6
CO/C(=C(\C)CO)N(N)C=S -> CO/C(C(C)CO)=[N+](/[NH-])C=S | 70.6 ± 0.8 | +32.4 ± 0.8
CO/C(=C(\C)CO)N(N)C=S -> CO/C(C(C)CO)=[N+](\[NH-])C=S | 70.9 ± 0.8 | +32.4 ± 0.8
CO/C(=C(\C)CO)N(N)C=S -> CO[C@@H](N(N)C=S)[C@]1(C)CO1 | 76.8 ± 0.8 | +9.9 ± 0.8
CO/C(=C(\C)CO)N(N)C=S -> COC1=C(C)COSCN1N | 79.3 ± 0.8 | +19.2 ± 0.8